Easiest reactions found, calculated (gas phase, no zero-point energy; relative to separate molecules)

# N[C@]12O[C@H]1CNC2=O
* N=C1C(=O)NCC1O, ΔE = -53 ± 2 kJ/mol, barrier 119 ± 2 kJ/mol
* NC1(C=O)CNC1=O, ΔE = +9 ± 2 kJ/mol, barrier 180 ± 2 kJ/mol
* [NH2+]=C1C([O-])=NCC1O, ΔE = +83 ± 2 kJ/mol, barrier 213 ± 2 kJ/mol
* N[C@]12O[C@H]1CN=C2O, ΔE = +57 ± 2 kJ/mol, barrier 229 ± 2 kJ/mol
* NC1CNC(=O)C1=O, ΔE = -55 ± 2 kJ/mol, barrier 266 ± 2 kJ/mol
* NC1([O-])CC=[NH+]C1=O, ΔE = +158 ± 2 kJ/mol, barrier 284 ± 2 kJ/mol
* N=C1OCCNC1=O, ΔE = -44 ± 2 kJ/mol, barrier 390 ± 2 kJ/mol

# C/N=N/C(F)=S.Cc1cooc1=N
* C[NH+](Cc1cooc1=N)/N=C(/F)[S-], ΔE = -102 ± 4 kJ/mol, barrier 125 ± 4 kJ/mol
* C=C1C(=N)OO[C@H]1S[C@@H](F)/N=N/C, ΔE = -29 ± 4 kJ/mol, barrier 130 ± 4 kJ/mol
* C[NH+](Cc1cooc1=N)/N=C(\F)[S-], ΔE = -48 ± 4 kJ/mol, barrier 132 ± 4 kJ/mol
* C=NN(C(F)=S)C1(C)COOC1=N, ΔE = -59 ± 4 kJ/mol, barrier 176 ± 4 kJ/mol

# C=C=CC1C=NN=C1CS
* C=C=CC1C=C(CS)N=N1, ΔE = +19 ± 3 kJ/mol, barrier 142 ± 3 kJ/mol
* C#CCn1ccc(CS)n1, ΔE = -66 ± 3 kJ/mol, barrier 173 ± 3 kJ/mol
* C1=CC2C=NN=C2CSC1, ΔE = -115 ± 3 kJ/mol, barrier 198 ± 9 kJ/mol

# CC1(C)C=CC1.NC1COC1=S
* CC1(C)C=C[C@H]1[C@]1(S)OC[C@@H]1N, ΔE = -32 ± 4 kJ/mol, barrier 144 ± 4 kJ/mol

# CC1=C[C@H](N)C2=C1C[C@H](C)O2
* CC1=C2C[C@H](C)O[C@]2(N)C=C1, ΔE = -7 ± 3 kJ/mol, barrier 197 ± 3 kJ/mol
* CC(/C=C\N)=C1/[C]OC(C)C1, ΔE = +128 ± 3 kJ/mol, barrier 228 ± 3 kJ/mol
* CC1=C2C[C@H](C)OC2=C[C@H]1N, ΔE = -20 ± 3 kJ/mol, barrier 241 ± 3 kJ/mol
* CC1=C2C[C@H](C)O[C@@]23N[C@H]3C1, ΔE = +41 ± 3 kJ/mol, barrier 277 ± 3 kJ/mol
* C=C(C)C1=C(C=N)OC(C)C1, ΔE = -1 ± 3 kJ/mol, barrier 323 ± 9 kJ/mol

# S[C@]12C[C@H](CO1)N=CN2
* OCC1CC(=S)NC=N1, ΔE = -30 ± 3 kJ/mol, barrier 143 ± 3 kJ/mol
* N/C=N\C1COC(=S)C1, ΔE = +4 ± 3 kJ/mol, barrier 169 ± 3 kJ/mol
* [S-][C@]12C[C@H](CO1)N=C[NH2+]2, ΔE = +123 ± 3 kJ/mol, barrier 193 ± 3 kJ/mol
* OCC1CC(S)=NC=N1, ΔE = +11 ± 3 kJ/mol, barrier 227 ± 3 kJ/mol
* C=C(S)OC/C=N\C=N, ΔE = +161 ± 3 kJ/mol, barrier 265 ± 3 kJ/mol
* [SH2+][C@]12C[C@H](CO1)N=C[N-]2, ΔE = +269 ± 3 kJ/mol, barrier 277 ± 3 kJ/mol
* CC1COC(=S)NC=N1, ΔE = -1 ± 3 kJ/mol, barrier 294 ± 3 kJ/mol